Lowest calculated barriers found (gas phase, electronic energies; products apart; closed-shell steps only)

product, reaction energy, barrier (kcal/mol)

**SC(Cl)CC1=NC1**
C=C1CN1.S=CCl	27.4 ± 0.5	36.7 ± 0.5
Cl[C@@H]1C[C@@]2(CN2)S1	-7.5 ± 0.5	40.3 ± 0.5
Cl.S=CCC1=NC1	16.8 ± 0.5	45.2 ± 0.5
Cl.S/C=C/C1=NC1	11.5 ± 0.5	49.2 ± 0.5
**CC1CC12C=C[C+](Cl)C=C2**
CC[CH+]c1ccc(Cl)cc1	-6.4 ± 0.7	35.1 ± 0.7
C[C@@H]1CC2=C[CH+][C@@]3(Cl)[C@@H]1[C@@H]23	44.9 ± 0.7	82.1 ± 0.7
**OC1(O)CCC1**
O.O=C1CCC1	7.6 ± 0.2	45.8 ± 0.2
CCCC(=O)O	-29.6 ± 0.2	65.0 ± 0.2
C=C.C=C(O)O	23.0 ± 0.2	71.6 ± 2.0
O.OC1=CCC1	22.1 ± 0.2	72.3 ± 0.2
CCC=C(O)O	-2.8 ± 0.2	116.3 ± 0.3
**CC1=C(C)C(Cl)(C=C=N)C1**
CC1=C(C)/C(=C\C#N)C1.Cl	-9.8 ± 0.7	24.8 ± 0.7
C=C(C)/C(C)=C(/Cl)C=C=N	-3.8 ± 0.7	37.0 ± 0.7
C[C@@H]1C[C@@]2(Cl)[C@@H](C#N)[C@@]12C	-17.3 ± 0.7	43.7 ± 0.7
**C/C=C(/F)CC#CN**
C=CC1(F)C/C1=C\N	1.8 ± 0.6	48.3 ± 0.6
CCC1(F)CC1=C=N	3.7 ± 0.6	49.3 ± 0.6
CC=C=CC#CN.F	23.1 ± 0.6	70.7 ± 0.6
C/C=C(/F)CC=C=N	-12.1 ± 0.6	73.9 ± 0.6
CC#CCC#CN.F	24.6 ± 0.6	74.1 ± 0.6
**C=C(C)C#C/C(=C\C)N=O**
C=CC(=C=CC(=C)C)N=O	5.8 ± 0.7	49.4 ± 0.7
CC1=C=C2ON=C2C(C)C1	20.8 ± 0.7	76.3 ± 2.1
**CCC(OC)SSC(C)(C)O**
C.CCC(OC)SSC(C)=O	5.5 ± 0.8	86.2 ± 0.8
C.C=C.CC(C)(O)SSC=O	22.8 ± 0.8	97.5 ± 0.8
**C=CC(N)(O)OON=O**
C=CC(N)=O.O=NOO	-1.5 ± 0.6	27.3 ± 0.6
C=CC(N)(OO)ON=O	8.6 ± 0.6	39.8 ± 0.6
C=CC(=O)OON=O.N	-1.1 ± 0.6	42.3 ± 0.7
C=CC(O)(NN=O)OO	-2.2 ± 0.6	46.6 ± 0.7
N[C@@]1(O)OOC[C@H]1N=O	-11.0 ± 0.6	53.6 ± 0.7